Computed reactions, easiest found (gas phase, electronic energies; reactants and products apart; closed-shell steps only)

From COC1C=C(NC(=S)Br)C1

| product | barrier (eV) | reaction energy (eV) | kind |
|---|---|---|---|
| C=C(/C=C/OC)NC(=S)Br | 1.28 ± 0.03 | -0.34 ± 0.03 | ring opening |
| Br.COC1C=C(N=C=S)C1 | 1.39 ± 0.03 | 0.41 ± 0.03 | loss of hydrogen bromide |
| COC1C=C(/N=C(/S)Br)C1 | 1.76 ± 0.03 | 0.47 ± 0.03 | [1,3] hydrogen shift |
| C=O.S=C(Br)NC1C=CC1 | 2.39 ± 0.03 | 0.64 ± 0.03 | loss of formaldehyde |
| CO.S=C(Br)/N=C1\C=CC1 | 3.23 ± 0.03 | 1.01 ± 0.03 | loss of methanol |
| COC(C)C=C=NC(=S)Br | 3.94 ± 0.03 | 0.50 ± 0.03 |  |

From C[C@@H]1OCC[C@@H](O)N1C

| product | barrier (eV) | reaction energy (eV) | kind |
|---|---|---|---|
| CNC(C)OCCC=O | 1.77 ± 0.03 | 0.51 ± 0.03 |  |
| CC1OCC=CN1C.O | 2.37 ± 0.03 | 0.68 ± 0.03 | loss of water |
| C=CN(C)C(O)CCO | 2.64 ± 0.03 | 0.66 ± 0.03 |  |
| C=COCCC(O)NC | 3.27 ± 0.03 | 0.91 ± 0.03 |  |
| CNC(C)OC/C=C/O | 3.53 ± 0.03 | 0.89 ± 0.03 |  |
| CCOC(C)N(C)C=O | 4.06 ± 0.03 | -0.28 ± 0.03 |  |
| CCC(O)N(C)C(C)=O | 4.11 ± 0.09 | -0.74 ± 0.03 |  |

From CC1(S)CON1.O=C(Cl)CCl

| product | barrier (eV) | reaction energy (eV) | kind |
|---|---|---|---|
| CC1(SC(=O)CCl)CON1.Cl | 1.12 ± 0.03 | -0.22 ± 0.03 |  |
| C[C@@]1(S[C@@](O)(Cl)CCl)CON1 | 1.80 ± 0.03 | -0.35 ± 0.03 | addition |

From C=C=C(O)SC(=C)CCl

| product | barrier (eV) | reaction energy (eV) | kind |
|---|---|---|---|
| OC#CCCC(=S)CCl | 1.19 ± 0.03 | 0.16 ± 0.03 | [3,3] sigmatropic shift |
| C=C1CC(CCl)=[S+][C-]1O | 1.24 ± 0.03 | -0.10 ± 0.09 | ring closure (ring of 5) |
| C=C=C([O-])/[S+]=C(\C)CCl | 1.48 ± 0.03 | 1.04 ± 0.03 | [1,5] hydrogen shift |
| C=C=C=O.CC(=S)CCl | 1.49 ± 0.03 | 0.58 ± 0.03 |  |
| C#CCCl.C=CC(O)=S | 2.25 ± 0.03 | 0.33 ± 0.03 |  |
| C=C(S)CCl.C=C=C=O | 2.28 ± 0.03 | 0.71 ± 0.03 |  |

From CCON(C=N)C1CC1

| product | barrier (eV) | reaction energy (eV) | kind |
|---|---|---|---|
| CC=O.N/C=N\C1CC1 | 1.75 ± 0.03 | -1.23 ± 0.03 | loss of acetaldehyde |
| CC=O.N/C=N/C1CC1 | 1.83 ± 0.03 | -1.32 ± 0.03 | loss of acetaldehyde |
| CCOCC/C=N\C=N | 2.42 ± 0.09 | -1.66 ± 0.03 |  |
| C1=CC1.CCO/N=C\N | 3.13 ± 0.03 | 1.59 ± 0.03 |  |
| CCOC(=N)NC1CC1 | 4.12 ± 0.03 | -2.10 ± 0.03 |  |

From CCC(N)(OC)N(C)C

| product | barrier (eV) | reaction energy (eV) | kind |
|---|---|---|---|
| CCC(=N)N(C)C.CO | 1.70 ± 0.03 | 0.28 ± 0.03 | loss of methanol |
| CCC(=N)OC.CNC | 2.09 ± 0.03 | 0.25 ± 0.03 | loss of dimethylamine |

From CC(N)C(=S)C#N

| product | barrier (eV) | reaction energy (eV) | kind |
|---|---|---|---|
| C/C(N)=C(\S)C#N | 2.46 ± 0.09 | -0.51 ± 0.02 | [1,3] hydrogen shift |
| CC=N.N=C=C=S | 2.64 ± 0.09 | 2.52 ± 0.09 |  |
| C=CN.N=C=C=S | 3.00 ± 0.09 | 2.65 ± 0.09 |  |
| CC1NC(=N)C1=S | 3.79 ± 0.02 | 0.46 ± 0.02 |  |

From CCN(/N=C/CN)SCO

| product | barrier (eV) | reaction energy (eV) | kind |
|---|---|---|---|
| C/C=N/N=C/CN.OCS | 2.30 ± 0.09 | 0.17 ± 0.03 |  |
| C=O.CCN(S)/N=C/CN | 2.48 ± 0.03 | 0.88 ± 0.03 | loss of formaldehyde |